Substituent effects on [R]C(C)Br with methanethiolate (substitution at carbon), computed (gas phase, electronic energies; relative to the pair in contact; products in contact; lowest routes found; machine-learned potential, ±0.7 kcal/mol)

R = trifluoromethyl: CC(Br)C(F)(F)F.C[S-] → CSC(C)C(F)(F)F.[Br-]

| R | barrier relative to R = H (kcal/mol) | reaction energy (kcal/mol) |
|---|---|---|
| carbamoyl | 7.8 | -34.2 |
| nitro | -2.5 | -42.4 |
| propargyl | 5.4 | -33.5 |
| trifluoromethoxy | 3.3 | -39.6 |
| 4-fluorophenyl | 7.9 | -37.3 |
| trifluoromethyl | 7.7 | -38.6 |
| H | 0.0 | -34.4 |
| cyanomethyl | 6.5 | -33.5 |
| ethyl | 4.2 | -32.8 |
| benzyl | 6.9 | -32.3 |
| trimethylsilyl | 0.3 | -35.5 |
(R = H: 5.5 kcal/mol)